Calculated reactions, lowest barriers found (gas phase, no zero-point energy; reactants and products apart; closed-shell steps only; from a machine-learned potential)

Start: OCC(=S)CO.OCC1N=C1F
1. OCC1=NC1(F)C(S)(CO)CO; Ea = 29.0 ± 0.8 kcal/mol   ΔE = -33.4 ± 0.8 kcal/mol  (addition)

---

Start: C=C[C@@]1(C)P[C@@H](P)C1(C)C
1. C=CC(C)=P.CC(C)=CP; Ea = 53.8 ± 2.1 kcal/mol   ΔE = 23.4 ± 0.7 kcal/mol  (retro-[2+2] cycloaddition)
2. C=CC(C)=C(C)C.P=CP; Ea = 66.5 ± 2.1 kcal/mol   ΔE = 26.3 ± 0.7 kcal/mol  (retro-[2+2] cycloaddition)
3. C=CC1(C)P=CC1(C)C.P; Ea = 73.2 ± 2.1 kcal/mol   ΔE = 26.1 ± 0.7 kcal/mol
4. CC1(C)[C@@H]2PCC[C@@]1(C)P2; Ea = 87.3 ± 0.7 kcal/mol   ΔE = -17.5 ± 0.7 kcal/mol

---

Start: CC=C=C=C=O.OCOC1=NOO1
1. CCC#CC(=O)C(O)OC1=NOO1; Ea = 61.2 ± 0.9 kcal/mol   ΔE = -31.6 ± 0.9 kcal/mol  (addition)

---

Start: C[C@@](N)(O)[C@](O)(CN)PN
1. CC(=O)C(O)(CN)PN.N; Ea = 38.6 ± 0.7 kcal/mol   ΔE = 7.2 ± 0.7 kcal/mol  (loss of ammonia)
2. C.NCC(O)(PN)C(N)=O; Ea = 84.5 ± 0.7 kcal/mol   ΔE = -7.6 ± 0.7 kcal/mol  (loss of methane)

---

Start: CCSCC(=O)C(C)O
1. C=C(O)C(C)O.CC=S; Ea = 47.8 ± 0.6 kcal/mol   ΔE = 32.9 ± 0.6 kcal/mol
2. CCSC/C(O)=C(/C)O; Ea = 73.0 ± 0.6 kcal/mol   ΔE = 11.2 ± 0.6 kcal/mol  ([1,3] hydrogen shift)
3. C[C@@H](O)[C@@]1(O)CCSC1; Ea = 80.2 ± 0.6 kcal/mol   ΔE = -7.8 ± 0.6 kcal/mol

---

Start: C/C=C(/C)C(F)OCOC
1. CC/C(C)=C/F.COC=O; Ea = 52.5 ± 0.7 kcal/mol   ΔE = -3.0 ± 0.7 kcal/mol
2. C=C/C(C)=C/F.COCO; Ea = 74.3 ± 0.7 kcal/mol   ΔE = 20.6 ± 0.7 kcal/mol

---

Start: C=CNC(=C)C.ClP1S[C@@H]2O[C@@H]21
1. C=C(C)/[NH+]=C/C[C@@H]1O[C@@H]1P([S-])Cl; Ea = 44.1 ± 0.9 kcal/mol   ΔE = -19.1 ± 0.9 kcal/mol

---

Start: C/C(O)=N\C#N.C=C[C@@H]1C[C@@H]1O
1. C/C(=N\C#N)O[C@@H](C)[C@@H]1C[C@@H]1O; Ea = 37.5 ± 0.9 kcal/mol   ΔE = -20.9 ± 0.8 kcal/mol  (addition)

---

Start: CCC(F)=C=C(C)[SiH2]C
1. CC[C@@H](F)C1=C(C)[Si@@H]1C; Ea = 64.5 ± 0.7 kcal/mol   ΔE = -3.4 ± 0.6 kcal/mol
2. C=C(C#CCC)[SiH2]C.F; Ea = 67.6 ± 0.7 kcal/mol   ΔE = 10.7 ± 0.6 kcal/mol  (loss of hydrogen fluoride)
3. CC=C=C=C(C)[SiH2]C.F; Ea = 68.1 ± 0.6 kcal/mol   ΔE = 17.0 ± 0.6 kcal/mol  (loss of hydrogen fluoride)
4. C=C.C[SiH2]C(C)C#CF; Ea = 68.9 ± 0.6 kcal/mol   ΔE = 47.6 ± 0.6 kcal/mol  (loss of ethylene)
5. CC/C(F)=C1/[C@@H](C)[Si@H]1C; Ea = 70.4 ± 2.1 kcal/mol   ΔE = 1.1 ± 0.6 kcal/mol
6. CC#C/C(F)=C\C.C[SiH3]; Ea = 72.5 ± 0.6 kcal/mol   ΔE = 28.5 ± 0.6 kcal/mol
7. CCC#C/C(C)=[SiH]/C.F; Ea = 76.8 ± 0.7 kcal/mol   ΔE = 27.4 ± 0.6 kcal/mol  (loss of hydrogen fluoride)

---

Start: NCC(CO)N=C=C=CCS
1. C#C/C=N\C(CN)CO.C=S; Ea = 43.5 ± 0.8 kcal/mol   ΔE = 23.0 ± 0.8 kcal/mol
2. NC/C(CO)=N\[C]/C=C\CS; Ea = 53.5 ± 0.8 kcal/mol   ΔE = 6.3 ± 0.8 kcal/mol  ([1,4] hydrogen shift)
3. C=O.NC/C=N/C=C=CCS; Ea = 53.9 ± 0.8 kcal/mol   ΔE = 14.2 ± 0.8 kcal/mol  (loss of formaldehyde)
4. NCC1COC(=C=CCS)N1; Ea = 63.4 ± 0.8 kcal/mol   ΔE = -12.1 ± 0.8 kcal/mol
5. C=O.NCCN=C=C=CCS; Ea = 97.6 ± 0.8 kcal/mol   ΔE = 22.8 ± 0.8 kcal/mol  (loss of formaldehyde)

---

Start: C=C1C(=S)C[Si]2(C)CN12
1. C=C1C(=S)C[Si](C)=[N+]1[CH2-]; Ea = 32.4 ± 0.6 kcal/mol   ΔE = 15.5 ± 0.6 kcal/mol  (ring opening)
2. C=C1C(S)=C[Si]2(C)CN12; Ea = 55.1 ± 0.7 kcal/mol   ΔE = -1.2 ± 0.6 kcal/mol  ([1,3] hydrogen shift)
3. C=[Si]1CN=C(C)C(=S)C1; Ea = 56.2 ± 0.7 kcal/mol   ΔE = 13.0 ± 0.6 kcal/mol
4. C=C1NC[Si](=C)CC1=S; Ea = 58.8 ± 0.6 kcal/mol   ΔE = 17.7 ± 0.6 kcal/mol
5. C=C1C(=S)C=[Si](C)N1C; Ea = 60.1 ± 0.6 kcal/mol   ΔE = -13.0 ± 0.6 kcal/mol
6. CC1=NC[Si](C)=CC1=S; Ea = 63.7 ± 0.6 kcal/mol   ΔE = 1.3 ± 0.6 kcal/mol
7. CC1=C([S-])C[Si]2(C)C=[N+]12; Ea = 67.4 ± 0.7 kcal/mol   ΔE = 30.2 ± 0.6 kcal/mol  ([1,4] hydrogen shift)

---

Start: CN(O)C(=O)C#N
1. CN([O-])C(=O)C#[NH+]; Ea = 61.1 ± 2.1 kcal/mol   ΔE = 52.0 ± 2.1 kcal/mol  ([1,5] hydrogen shift)
2. C[NH+]([O-])C(=O)C#N; Ea = 65.1 ± 0.5 kcal/mol   ΔE = 34.5 ± 0.5 kcal/mol  ([1,2] hydrogen shift)
3. C=NC(=O)C#N.O; Ea = 71.5 ± 0.5 kcal/mol   ΔE = -10.5 ± 0.5 kcal/mol  (loss of water)
4. CO/C(C#N)=N/O; Ea = 73.1 ± 0.5 kcal/mol   ΔE = 14.2 ± 0.5 kcal/mol  ([1,3] shift of a group)